Calculated reaction path (gas phase, electronic energies; ±0.7 kcal/mol)

CC1CN(C)/C(=N/CN)S1 → CC(=S)CN(C)/C=N/CN

23
reactant, positions in Å
C -0.259 2.183 2.535
C 0.243 0.938 1.832
C 1.192 1.223 0.681
N 1.209 0.030 -0.135
C 2.069 0.026 -1.299
C -0.050 -0.529 -0.280
N -0.364 -1.301 -1.235
C -1.689 -1.874 -1.238
N -1.688 -3.009 -2.149
S -1.110 0.009 1.045
H 0.577 2.720 2.983
H -0.959 1.930 3.329
H -0.763 2.842 1.830
H 0.728 0.266 2.541
H 2.197 1.433 1.049
H 0.838 2.096 0.114
H 1.745 0.763 -2.043
H 3.085 0.255 -0.987
H 2.037 -0.957 -1.755
H -2.406 -1.090 -1.520
H -1.971 -2.239 -0.245
H -2.630 -3.360 -2.266
H -1.368 -2.695 -3.057

23
transition state, 78 kcal/mol above the reactant
C -0.476 2.124 2.173
C -0.397 1.488 0.797
C 0.973 1.681 0.114
N 1.223 0.410 -0.565
C 1.653 0.384 -1.961
C 0.539 -0.588 -0.075
N 0.304 -1.777 -0.124
C -0.985 -2.460 0.002
N -0.946 -3.671 -0.779
S -1.764 1.690 -0.261
H 0.353 1.810 2.813
H -1.421 1.872 2.647
H -0.438 3.208 2.062
H -0.270 0.300 0.975
H 1.768 1.883 0.834
H 0.930 2.473 -0.631
H 0.905 0.885 -2.575
H 2.609 0.893 -2.043
H 1.767 -0.650 -2.273
H -1.766 -1.751 -0.280
H -1.109 -2.721 1.052
H -1.616 -4.338 -0.427
H -1.173 -3.485 -1.745

23
product, 21 kcal/mol relative to the reactant
C -0.208 3.394 1.684
C -0.474 2.212 0.803
C 0.734 1.311 0.624
N 0.645 0.272 -0.356
C 0.751 0.613 -1.759
C 0.052 -0.910 -0.023
N -0.286 -1.783 -0.886
C -0.809 -3.017 -0.353
N 0.200 -4.063 -0.519
S -1.911 1.908 0.124
H 0.256 3.072 2.619
H -1.121 3.939 1.897
H 0.503 4.062 1.192
H -0.081 -1.052 1.054
H 0.940 0.864 1.602
H 1.596 1.944 0.398
H -0.225 0.834 -2.194
H 1.399 1.482 -1.860
H 1.181 -0.228 -2.296
H -1.740 -3.236 -0.887
H -1.043 -2.943 0.716
H -0.218 -4.972 -0.368
H 0.518 -4.042 -1.480

Changing bonds at start, saddle and product (Å; atoms numbered as listed): C2–H14 1.09, 1.21, 3.30; C6–S10 1.78, 3.24, 3.44; C6–H14 3.03, 1.60, 1.09